Lowest calculated barriers found (gas phase, no zero-point energy; relative to separate molecules; closed-shell steps only; machine-learned potential, ±2 kJ/mol)

reaction, barrier, reaction energy (kJ/mol)
CC1=[C-][S+]=C(O)C1>>CC1[C]SC(O)=C1  86  -37
CC1=[C-][S+]=C(O)C1>>CC(=C=S)C[C]O  125  51
CC1=[C-][S+]=C(O)C1>>CC1=[C-][SH+]C(=O)C1  193  25
CC(C)(O)CS.N/C(Br)=C\Cl>>CC(C)(CS)O[C@H](Cl)[C@@H](N)Br  272  -65
FC1=C(Br)CO1.NCNC1=CN1>>NCN[C@]12N[C@H]1[C@]1(F)OC[C@]21Br  73  -310
CNC([SiH3])C#COC>>C/[NH+]=C/C([SiH2-])=C\OC  212  3
CNC([SiH3])C#COC>>CN[C@H]1[SiH2][C@H]1[C]OC  235  80